Calculated reaction path (gas phase, no zero-point energy; ±1.8 kJ/mol)

C=C(Br)C1C[SiH2]1 → BrC1=CC[SiH2]C1 ([1,3] shift of a group)

Reactant (Å):
C 0.075 -0.762 -1.876
C 0.855 -0.342 -0.882
Br 2.635 0.202 -1.291
C 0.520 -0.193 0.543
C -0.940 -0.402 1.009
Si -0.350 1.340 1.131
H 0.425 -0.787 -2.895
H -0.931 -1.097 -1.670
H 1.272 -0.592 1.212
H -1.661 -0.651 0.242
H -1.050 -0.999 1.903
H -0.790 2.294 0.109
H -0.014 1.910 2.440

Transition state (Å), 110 kJ/mol above it:
C -0.283 -0.182 -1.700
C 0.826 -0.394 -0.923
Br 2.535 -0.017 -1.648
C 0.748 -0.655 0.451
C -0.582 -0.673 1.043
Si -0.799 1.229 0.780
H -0.189 0.193 -2.706
H -1.251 -0.539 -1.385
H 1.637 -0.660 1.064
H -1.329 -1.260 0.520
H -0.590 -0.883 2.109
H 0.430 1.873 0.285
H -1.108 1.889 2.087

Product (Å), at -142 kJ/mol:
C -0.072 0.741 -1.169
C 0.868 -0.397 -0.895
Br 2.098 -0.872 -2.257
C 0.841 -1.057 0.266
C -0.162 -0.616 1.304
Si -1.024 0.836 0.461
H 0.481 1.650 -1.405
H -0.706 0.518 -2.028
H 1.519 -1.878 0.461
H -0.848 -1.428 1.556
H 0.337 -0.328 2.231
H -0.812 2.115 1.166
H -2.475 0.633 0.285

Changing bonds at start, saddle and product (Å; atoms numbered as listed): C4-Si6 1.86, 2.46, 2.67; C1-Si6 3.69, 2.90, 1.89